Calculated start, saddle point and product (gas phase, no zero-point energy; ±0.6 kcal/mol)

CCCC(O)(Br)NC → CCC/C(O)=[NH+]\C.[Br-] (dissociation)

Reactant (Å):
C 0.290 1.913 2.074
C -0.382 1.514 0.767
C 0.255 0.259 0.191
C -0.407 -0.268 -1.069
O -0.754 0.669 -2.001
Br -2.315 -1.029 -0.342
N 0.274 -1.276 -1.709
C 0.706 -2.427 -0.940
H 1.356 2.090 1.930
H -0.148 2.824 2.479
H 0.180 1.127 2.820
H -1.444 1.335 0.938
H -0.293 2.333 0.051
H 1.292 0.468 -0.088
H 0.260 -0.530 0.941
H -1.411 1.252 -1.609
H -0.184 -1.517 -2.576
H 1.476 -2.138 -0.229
H 1.136 -3.153 -1.624
H -0.126 -2.887 -0.400

Transition state (Å), 4 kcal/mol above it:
C 0.312 1.899 2.090
C -0.301 1.531 0.745
C 0.349 0.276 0.186
C -0.155 -0.138 -1.156
O -0.792 0.708 -1.948
Br -2.790 -0.809 -0.346
N 0.195 -1.270 -1.688
C 0.756 -2.383 -0.941
H 1.376 2.116 1.996
H -0.174 2.779 2.506
H 0.197 1.085 2.806
H -1.368 1.343 0.850
H -0.178 2.351 0.038
H 1.429 0.432 0.066
H 0.219 -0.560 0.874
H -1.734 0.647 -1.611
H -0.246 -1.461 -2.576
H 1.636 -2.064 -0.390
H 1.037 -3.161 -1.641
H -0.003 -2.758 -0.254

Product (Å), at -13 kcal/mol:
C 1.082 2.175 1.820
C 0.043 1.707 0.813
C 0.325 0.282 0.361
C -0.638 -0.243 -0.654
O -1.569 0.545 -1.058
Br -2.990 -1.206 -3.022
N -0.532 -1.458 -1.115
C 0.481 -2.412 -0.704
H 2.084 2.147 1.391
H 0.883 3.198 2.134
H 1.081 1.547 2.711
H -0.955 1.757 1.247
H 0.035 2.364 -0.055
H 1.328 0.211 -0.068
H 0.319 -0.402 1.216
H -2.167 0.071 -1.766
H -1.249 -1.725 -1.818
H 1.479 -1.998 -0.823
H 0.386 -3.286 -1.339
H 0.338 -2.713 0.332

Changing bonds at start, saddle and product (Å; atoms numbered as listed): C4–Br6 2.18, 2.84, 3.47


CCC/C(C)=C(\F)C(N)N → CCC/C(C)=C(\F)C=N.N (loss of ammonia)

Reactant (Å):
C -1.636 2.902 -1.668
C -1.168 1.489 -1.351
C 0.074 1.484 -0.459
C 0.594 0.094 -0.211
C 1.543 -0.453 -1.233
C 0.176 -0.610 0.838
F -0.726 -0.033 1.690
C 0.528 -1.985 1.319
N 1.135 -1.983 2.653
N -0.661 -2.813 1.271
H -2.533 2.896 -2.284
H -1.861 3.448 -0.752
H -0.864 3.455 -2.203
H -0.954 0.953 -2.279
H -1.960 0.933 -0.846
H -0.167 1.974 0.484
H 0.861 2.074 -0.938
H 2.463 0.136 -1.249
H 1.099 -0.378 -2.227
H 1.805 -1.493 -1.067
H 1.265 -2.411 0.643
H 0.538 -1.472 3.294
H 2.023 -1.494 2.632
H -1.418 -2.352 1.762
H -0.472 -3.678 1.762

Transition state (Å), 57 kcal/mol above it:
C -1.765 2.946 -1.510
C -1.246 1.531 -1.306
C 0.031 1.509 -0.464
C 0.575 0.121 -0.272
C 1.358 -0.468 -1.408
C 0.314 -0.578 0.829
F -0.457 -0.011 1.807
C 0.680 -1.987 1.167
N 0.933 -2.115 2.711
N -0.298 -3.005 1.050
H -2.673 2.953 -2.111
H -1.993 3.416 -0.553
H -1.023 3.565 -2.015
H -1.054 1.065 -2.274
H -2.002 0.921 -0.810
H -0.174 1.970 0.502
H 0.794 2.119 -0.957
H 2.257 0.121 -1.596
H 0.760 -0.444 -2.320
H 1.642 -1.501 -1.236
H 1.645 -2.242 0.718
H 0.523 -1.345 3.230
H 1.887 -2.295 3.016
H -1.206 -2.591 0.863
H 0.174 -2.977 2.520

Product (Å), at 7 kcal/mol:
C -1.540 3.125 -1.751
C -1.081 1.680 -1.632
C -0.445 1.399 -0.268
C 0.055 -0.012 -0.146
C 1.354 -0.320 -0.825
C -0.646 -0.934 0.526
F -1.808 -0.568 1.123
C -0.322 -2.341 0.751
N 2.376 -2.079 2.300
N -0.989 -3.147 1.481
H -1.980 3.324 -2.726
H -2.287 3.357 -0.991
H -0.703 3.810 -1.614
H -0.366 1.454 -2.424
H -1.927 1.005 -1.771
H -1.172 1.613 0.514
H 0.399 2.079 -0.125
H 2.131 0.339 -0.434
H 1.274 -0.120 -1.894
H 1.692 -1.341 -0.685
H 0.574 -2.710 0.268
H 1.865 -1.262 2.612
H 3.218 -2.125 2.860
H -1.799 -2.665 1.875
H 1.810 -2.879 2.554

Bond lengths, start to saddle to product (Å; atoms in order): C8–N9 1.47, 1.57, 3.12; N10–H25 1.01, 1.54, 3.01; N9–H25 2.50, 1.16, 1.01


C/C=C(/BC=O)NC → C/[NH+]=C1\[BH-]=COC1C (ring closure (ring of 5))

Reactant (Å):
C -2.413 0.316 -0.152
C -1.172 0.121 0.653
C 0.079 0.091 0.108
B 1.245 -0.231 1.045
C 1.063 -0.259 2.618
O 0.405 -1.083 3.232
N 0.254 0.322 -1.254
C 1.451 -0.139 -1.930
H -2.491 -0.434 -0.946
H -2.409 1.294 -0.642
H -3.307 0.244 0.461
H -1.262 -0.026 1.718
H 2.352 -0.444 0.655
H 1.613 0.513 3.202
H -0.582 0.205 -1.800
H 1.624 -1.213 -1.820
H 1.355 0.090 -2.989
H 2.326 0.385 -1.553

Transition state (Å), 24 kcal/mol above it:
C -2.253 -0.122 0.186
C -0.984 0.346 0.810
C 0.254 0.348 0.110
B 1.462 0.013 0.950
C 0.906 -0.435 2.308
O -0.322 -0.718 2.420
N 0.230 0.419 -1.258
C 1.351 -0.035 -2.047
H -2.081 -0.938 -0.512
H -2.737 0.701 -0.351
H -2.947 -0.450 0.957
H -1.103 1.016 1.649
H 2.604 -0.008 0.621
H 1.465 -0.429 3.251
H -0.659 0.480 -1.719
H 1.565 -1.094 -1.880
H 1.133 0.125 -3.100
H 2.245 0.533 -1.789

Product (Å), at -9 kcal/mol:
C -2.061 -0.663 0.457
C -0.918 0.197 0.959
C 0.290 0.192 0.072
B 1.468 -0.352 0.825
C 0.825 -0.620 2.130
O -0.496 -0.318 2.223
N 0.166 0.631 -1.186
C 1.297 0.661 -2.088
H -1.709 -1.684 0.320
H -2.434 -0.290 -0.496
H -2.876 -0.659 1.176
H -1.252 1.222 1.140
H 2.591 -0.529 0.482
H 1.185 -1.023 3.069
H -0.714 0.983 -1.517
H 1.719 -0.338 -2.196
H 0.973 1.020 -3.060
H 2.077 1.319 -1.703

Changing bonds at start, saddle and product (Å; atoms numbered as listed): C2–O6 3.25, 2.04, 1.43